Calculated reactions (electronic energies, gas phase; products apart; machine-learned potential, ±0.6 kcal/mol)

C[Se:3][CH:2](C=[CH2:1])C(=O)O → C[Se:3][CH2:1]/C=[CH:2]\C(=O)O ([1,3] shift of a group): broken C2–Se3; formed C1–Se3; barrier 40.6 kcal/mol, ΔE = -4.5 kcal/mol

C[Se][CH:2](C=[CH2:1])[C:3](=O)[OH:4] → C[Se]/[CH:2]=C/[CH3:1].O=[C:3]=[O:4] (loss of carbon dioxide): broken C2–C3, O4–H5; formed C1–H5; barrier 46.2 kcal/mol, ΔE = -6.6 kcal/mol

C=C[CH:1]([Se]C)[C:2](=O)[OH:3] → C=C[CH2:1][Se]C.O=[C:2]=[O:3] (loss of carbon dioxide): broken C1–C2, O3–H4; formed C1–H4; barrier 72.1 kcal/mol, ΔE = -6.8 kcal/mol

C=C[CH:1]([Se]C)C(O)=[O:2] → C=C[C:1]([Se]C)=C(O)[OH:2] ([1,3] hydrogen shift): broken C1–H3; formed O2–H3; barrier 74.8 kcal/mol, ΔE = +14.6 kcal/mol

C[Se]C(C(=O)[OH:3])[CH:2]=[CH2:1] → C[Se]C1C(=O)[O:3][CH2:1][CH2:2]1 (rearrangement): broken O3–H4; formed C1–O3, C2–H4; barrier 76.4 kcal/mol, ΔE = -8.9 kcal/mol


CCC(C)[N:2](C#[CH:1])[O:3][CH2:4]C → CCC(C)[N:2]=C=[CH2:1].C[CH:4]=[O:3] (loss of acetaldehyde): broken N2–O3, C4–H5; formed C1–H5; barrier 27.4 kcal/mol, ΔE = -43.4 kcal/mol

CCC(C)N(C#[CH:1])OC[CH3:2] → CCC(C)N1[C][CH2:1][CH2:2]CO1 (rearrangement): broken C2–H3; formed C1–C2, C1–H3; barrier 56.8 kcal/mol, ΔE = -14.6 kcal/mol